Lowest calculated barriers found (gas phase, no zero-point energy; products apart; closed-shell steps only)

Start: COC[C@@H]1[SiH2]C[C@@H]1[C@H](C)Cl
  CO/C=C/[SiH2]CCC(C)Cl   barrier 261 ± 9 kJ/mol, reaction energy -42 ± 3 kJ/mol
  COCC(=[SiH2])[C@H](C)[C@H](C)Cl   barrier 406 ± 3 kJ/mol, reaction energy 98 ± 3 kJ/mol
  COCC[C@H](C=[SiH2])[C@H](C)Cl   barrier 424 ± 3 kJ/mol, reaction energy 106 ± 3 kJ/mol


Start: CSCC(=O)C(O)(S)Br
  Br.CSCC(=O)C(O)=S   barrier 99 ± 3 kJ/mol, reaction energy 25 ± 3 kJ/mol  (loss of hydrogen bromide)
  Br.CSCC(=O)C(=O)S   barrier 107 ± 3 kJ/mol, reaction energy 13 ± 3 kJ/mol  (loss of hydrogen bromide)
  CSCC(=O)C(=S)Br.O   barrier 164 ± 3 kJ/mol, reaction energy 56 ± 3 kJ/mol  (loss of water)
  CSCC(=O)C(=O)Br.S   barrier 204 ± 3 kJ/mol, reaction energy 33 ± 3 kJ/mol  (loss of hydrogen sulfide)
  CS/C=C(/O)C(O)(S)Br   barrier 293 ± 3 kJ/mol, reaction energy 60 ± 3 kJ/mol  ([1,3] hydrogen shift)


Start: C=N/C(O)=N/C(=S)C#CC
  C=NC(=O)/N=C(\S)C#CC   barrier 20 ± 3 kJ/mol, reaction energy 3 ± 3 kJ/mol  ([1,5] hydrogen shift)


Start: C=CC(C)/N=C\CON
  C[C@@H]1[C@@H](C)N1/C=C/ON   barrier 176 ± 3 kJ/mol, reaction energy 39 ± 3 kJ/mol
  C=CC(C)/N=C\C=O.N   barrier 270 ± 3 kJ/mol, reaction energy -128 ± 3 kJ/mol  (loss of ammonia)
  C.C=C/C=N/C=C/ON   barrier 298 ± 3 kJ/mol, reaction energy 34 ± 3 kJ/mol  (loss of methane)


Start: CO[C@@](F)([C@@H](C)Cl)N(C)[SiH3]
  C/N=C(/F)C(C)Cl.CO[SiH3]   barrier 161 ± 3 kJ/mol, reaction energy 40 ± 3 kJ/mol
  CC(Cl)C(=O)F.CN(C)[SiH3]   barrier 275 ± 3 kJ/mol, reaction energy 20 ± 3 kJ/mol
  C/C(Cl)=C(/F)N(C)[SiH3].CO   barrier 308 ± 3 kJ/mol, reaction energy 113 ± 3 kJ/mol  (loss of methanol)
  C=N[C@@](F)(OC)[C@@H](C)Cl.[SiH4]   barrier 344 ± 3 kJ/mol, reaction energy 168 ± 3 kJ/mol


Start: N#C[C@@H]1CO[C@@H]1O
  N=C=CCOC=O   barrier 161 ± 2 kJ/mol, reaction energy 5 ± 2 kJ/mol
  N#CC(C=O)CO   barrier 184 ± 2 kJ/mol, reaction energy -43 ± 2 kJ/mol
  C=CC#N.O=CO   barrier 211 ± 2 kJ/mol, reaction energy -38 ± 2 kJ/mol  (retro-[2+2] cycloaddition)
  C=O.N#C/C=C\O   barrier 244 ± 2 kJ/mol, reaction energy 44 ± 2 kJ/mol  (retro-[2+2] cycloaddition)


Start: CCO[C@@H](C)[C@@H]1NO1
  CCOC(C)C(N)=O   barrier 177 ± 9 kJ/mol, reaction energy -297 ± 2 kJ/mol


Start: C=C[C@@]1(C)[C@@H](O)OCCN1C
  C=CC(C)(C=O)N(C)CCO   barrier 221 ± 3 kJ/mol, reaction energy 54 ± 3 kJ/mol
  C/C=C(/C)N(C)CCOC=O   barrier 256 ± 3 kJ/mol, reaction energy -21 ± 3 kJ/mol
  C=CC(=C)C(O)OCCNC   barrier 299 ± 3 kJ/mol, reaction energy 63 ± 3 kJ/mol
  C=[C-]C1(C)C(O)OCC[NH+]1C   barrier 305 ± 3 kJ/mol, reaction energy 271 ± 3 kJ/mol  ([1,3] hydrogen shift)
  C[C@H]1O[C@H]2OCCN(C)[C@]21C   barrier 317 ± 3 kJ/mol, reaction energy 22 ± 3 kJ/mol
  CC1=CCCCN1C.O=CO   barrier 355 ± 9 kJ/mol, reaction energy -61 ± 3 kJ/mol  (loss of formic acid)
  C[C@@H]1[C@@H]2CO[C@H](O)[C@@]1(C)N2C   barrier 418 ± 3 kJ/mol, reaction energy 11 ± 3 kJ/mol